Loss of propene, calculated barrier and reaction energy (gas phase, electronic energies; products apart; closed-shell steps only; ±0.02 eV)

(barrier, reaction energy; eV)
C/C=C/C(C)(O)C#CBr | C=CC.CC(=O)C#CBr | 3.75 | 0.57
C=CCC(C)(C)OCC | C=C(C)OCC.C=CC | 2.66 | 0.81
CO/C=C(\C)OC(C)C | C=CC.COCC(C)=O | 1.97 | 0.30
CCCN(C)N=C=O | C/N=N/C=O.C=CC | 2.81 | 1.33
CO/C=C(\C)OC(C)C | C=CC.CO/C=C(\C)O | 2.84 | 0.79
CCC/N=C(\Cl)Br | C=CC.N=C(Cl)Br | 3.32 | 0.92